Easiest reactions found, calculated (electronic energies, gas phase; products apart; machine-learned potential)

Reactions of ClCC1=NOC1
1. C=C(CCl)N=O; activation energy 37.1 ± 0.4 kcal/mol, ΔE = 0.3 ± 0.4 kcal/mol  (ring opening)
2. C=O.N#CCCl; activation energy 38.1 ± 2.0 kcal/mol, ΔE = -30.3 ± 0.4 kcal/mol  (retro-[2+2] cycloaddition)
3. C=O.N=C=CCl; activation energy 69.1 ± 0.4 kcal/mol, ΔE = -4.2 ± 0.4 kcal/mol  (loss of formaldehyde)